[R]CC(O)(OC)SC (loss of methanol): calculated barriers for 5 substituents R (gas phase, electronic energies; products apart; lowest routes found; from a machine-learned potential)

R = 4-(trifluoromethyl)phenyl: COC(O)(Cc1ccc(C(F)(F)F)cc1)SC → CO.CSC(=O)Cc1ccc(C(F)(F)F)cc1

| R | barrier (kJ/mol) | reaction energy (kJ/mol) |
|---|---|---|
| cyclopropyl | 182 ± 3 | +4 ± 3 |
| H | 170 ± 2 | +3 ± 2 |
| carboxy | 201 ± 3 | +24 ± 3 |
| 4-(trifluoromethyl)phenyl | 195 ± 5 | +11 ± 5 |
| fluoromethyl | 178 ± 3 | +7 ± 3 |